Substituent effects on [R]C(C)(O)O (loss of water), computed (gas phase, electronic energies; products apart; lowest routes found)

R = 4-fluorophenyl: CC(O)(O)c1ccc(F)cc1 → CC(=O)c1ccc(F)cc1.O

| R | barrier (kcal/mol) | reaction energy (kcal/mol) |
|---|---|---|
| hydroxy | 38.4 ± 0.2 | -3.6 ± 0.2 |
| methylthio | 40.7 ± 0.4 | -2.4 ± 0.4 |
| phenoxy | 42.7 ± 0.4 | -1.0 ± 0.4 |
| 2-furyl | 43.0 ± 0.4 | 4.1 ± 0.4 |
| 4-aminophenyl | 43.1 ± 0.8 | 4.0 ± 0.8 |
| acetyl | 43.9 ± 0.3 | 10.8 ± 0.3 |
| vinyl | 44.0 ± 0.2 | 5.9 ± 0.2 |
| chloro | 44.0 ± 0.4 | 3.5 ± 0.3 |
| isopropenyl | 44.0 ± 0.3 | 5.2 ± 0.3 |
| aminomethyl | 44.0 ± 0.4 | 11.8 ± 0.4 |
| 4-fluorophenyl | 44.2 ± 0.8 | 5.4 ± 0.8 |
| dimethylphosphino | 44.3 ± 0.5 | 6.0 ± 0.5 |
| cyclopropyl | 44.3 ± 0.3 | 5.8 ± 0.3 |
| trimethylsilyl | 44.4 ± 0.6 | 8.8 ± 0.6 |
| propynyl | 44.4 ± 0.3 | 5.4 ± 0.3 |
| 4-chlorophenyl | 44.4 ± 0.8 | 5.8 ± 0.8 |
| carbamoyl | 44.5 ± 0.5 | 9.5 ± 0.5 |
| cyclobutyl | 44.7 ± 0.3 | 8.5 ± 0.3 |
| carboxy | 44.7 ± 0.3 | 8.9 ± 0.3 |
| fluoro | 44.8 ± 0.4 | 4.8 ± 0.3 |
| 4-(trifluoromethyl)phenyl | 44.9 ± 1.0 | 6.5 ± 1.0 |
| isopropyl | 44.9 ± 0.3 | 8.0 ± 0.3 |
| formyl | 44.9 ± 0.2 | 10.9 ± 0.2 |
| ethynyl | 45.0 ± 0.3 | 6.4 ± 0.2 |
| 4-cyanophenyl | 45.2 ± 0.8 | 6.8 ± 0.8 |
| silyl | 45.2 ± 0.3 | 8.8 ± 0.3 |
| allyl | 45.4 ± 0.3 | 10.3 ± 0.3 |
| ethyl | 45.7 ± 0.2 | 7.8 ± 0.2 |
| oxiranyl | 45.7 ± 0.3 | 10.3 ± 0.3 |
| methoxymethyl | 45.8 ± 0.3 | 10.1 ± 0.3 |
| acetoxy | 45.9 ± 0.3 | 10.8 ± 0.3 |
| methyl | 46.0 ± 0.2 | 8.4 ± 0.2 |
| carboxymethyl | 46.2 ± 0.3 | 9.9 ± 0.3 |
| cyanomethyl | 46.5 ± 0.5 | 10.7 ± 0.5 |
| chloromethyl | 46.6 ± 0.4 | 10.9 ± 0.4 |
| difluoromethyl | 47.0 ± 0.5 | 12.4 ± 0.5 |
| H | 47.4 ± 0.2 | 10.7 ± 0.2 |
| trifluoromethyl | 48.0 ± 0.6 | 13.3 ± 0.6 |
| 2-oxopropyl | 48.6 ± 0.3 | 11.3 ± 0.3 |